Calculated reactions (electronic energies, gas phase; products apart; from a machine-learned potential, ±2 kJ/mol)

C[C@H]([NH2:1])[C@H:2](/C=[CH:4]/Br)[Cl:3] → C[C@@H]1[NH:1][C@@H:4](Br)C=[CH:2]1.[ClH:3] (loss of hydrogen chloride): broken N1–H5, C2–Cl3; formed N1–C4, Cl3–H5; ΔE -5 kJ/mol, Ea = 200 kJ/mol

C[C@H:1]([NH2:2])[C@@H:3](Cl)/C=[CH:4]/Br → C[CH:1]=[NH:2].Cl/[CH:3]=C\[CH2:4]Br (fragmentation): broken C1–C3, N2–H5; formed C4–H5; ΔE +80 kJ/mol, Ea = 213 kJ/mol

C[C@H:1]([NH2:2])[C@@H:3](Cl)/C=[CH:4]/Br → C[CH:1]=[NH:2].Cl/[CH:3]=C/[CH2:4]Br (fragmentation): broken C1–C3, N2–H5; formed C4–H5; ΔE +82 kJ/mol, Ea = 215 kJ/mol

C[C@H:1](N)[C@H:2](/C=C/Br)[Cl:3] → C/[C:1](N)=[CH:2]\C=C\Br.[ClH:3] (loss of hydrogen chloride): broken C1–H4, C2–Cl3; formed Cl3–H4; ΔE +35 kJ/mol, Ea = 231 kJ/mol

N[C@@H:2]([CH3:1])[C@@H:3](Cl)/C=[CH:4]/Br → Cl/[CH:3]=C/[CH2:4]Br.N[CH:2]=[CH2:1] (fragmentation): broken C1–H5, C2–C3; formed C4–H5; ΔE +95 kJ/mol, Ea = 253 kJ/mol

C[C@H](N)[C@@H](Cl)/[CH:1]=[CH:2]/[Br:3] → C[C@H](N)[C@@H](Cl)[C:1]#[CH:2].[BrH:3] (loss of hydrogen bromide): broken C1–H4, C2–Br3; formed Br3–H4; ΔE +135 kJ/mol, Ea = 310 kJ/mol